Isomers by computed energy, kcal/mol (gas phase, electronic energies; best shapes found; ±0.6 kcal/mol)

| isomer | energy |
|---|---|
| O=CNC1COCO1 | 0.0 |
| O=CCOCNC=O | 5.0 |
| N=COC1COCO1 | 13.1 |
| N=COCOCC=O | 20.4 |
| N=CO/C=C/OCO | 29.7 |

| isomer | energy |
|---|---|
| CCSSN=C=C(F)Br | 0.0 |
| CCSSC(F)=C=NBr | 5.6 |
| FC1[C]N(Br)SSCC1 | 15.0 |
| CCSSN(Br)C#CF | 42.7 |

| isomer | energy |
|---|---|
| CNC(=C=S)C(=O)C(C)C=N | 0.0 |
| CC(C=N)/C(O)=[N+](/C)C#C[S-] | 22.1 |
| C=N[C@@](O)(C#CS)[C@H](C)C=N | 23.6 |
| C[C@H](C=N)[C@]1(O)C(=C=S)N1C | 30.5 |

| isomer | energy |
|---|---|
| CC(SCN)C1=COCCN1 | 0.0 |
| C=COCC(=N)C(C)SCN | 13.0 |
| C=N/C(=C\OC)C(C)SCN | 22.4 |